Easiest computed reactions found for CS(=O)(=O)Cl, by partner (gas phase, no zero-point energy; relative to separate molecules; products apart, ions in contact; closed-shell steps only; from a machine-learned potential, ±0.6 kcal/mol)

| partner | products | barrier (kcal/mol) | reaction energy (kcal/mol) |
|---|---|---|---|
| dimethylamine | CN(C)S(C)(=O)=O.Cl | 18.7 | -10.2 |
| N,N-dimethylvinylamine | C=S(=O)([O-])Cl.CC=[N+](C)C | 24.1 | 19.6 |
| formic acid | CS(=O)(=O)OC=O.Cl | 42.3 | 2.9 |
| methyl vinyl ether | COC(Cl)CS(C)(=O)=O | 48.2 | -23.6 |
| 1-methoxybutadiene | C=S(=O)(Cl)OC(C)/C=C/OC | 48.3 | 31.3 |
| boron trifluoride | CF.O=S(Cl)OB(F)F | 67.2 | 22.5 |